Calculated reactions, lowest barriers found (gas phase, no zero-point energy; reactants and products apart)

reaction, barrier, reaction energy (eV)
CCC(S)(Cl)SC>>CCC(=S)SC.Cl,1.38 ± 0.02,0.10 ± 0.02
CCC(S)(Cl)SC>>C/C=C(/S)SC.Cl,1.52 ± 0.02,0.59 ± 0.02
CCC(S)(Cl)SC>>CCC(=S)Cl.CS,1.67 ± 0.02,0.70 ± 0.02
CCC(S)(Cl)SC>>C/C=C(\Cl)SC.S,2.62 ± 0.09,0.76 ± 0.02
CCC(S)(Cl)SC>>CCC(C)(Cl)SS,3.28 ± 0.02,-0.43 ± 0.02
CCC(S)(Cl)SC>>CC.CSC(=S)Cl,3.52 ± 0.02,0.48 ± 0.02
C=C(C#CN)C(N)(N)O>>C=C(C#CN)C(N)=O.N,1.76 ± 0.03,-0.29 ± 0.03
C=C(C#CN)C(N)(N)O>>C=C(C#CN)C(=N)N.O,2.00 ± 0.03,0.21 ± 0.03
C=C(C#CN)C(N)(N)O>>C=C=C=CN.NC(N)=O,2.05 ± 0.03,-0.15 ± 0.03
C=C(C#CN)C(N)(N)O>>C=C(C#CN)C(=N)O.N,2.40 ± 0.03,0.23 ± 0.03
C=C(C#CN)C(N)(N)O>>C=C=C=CN.N=C(N)O,2.52 ± 0.03,0.49 ± 0.03
C=C(C#CN)C(N)(N)O>>CC(=C=C=N)C(N)(N)O,2.93 ± 0.03,0.00 ± 0.03
C=C(C#CN)C(N)(N)O>>C=C(C=C=N)C(N)(N)O,3.18 ± 0.03,-0.57 ± 0.03
C=C(C#CN)C(N)(N)O>>N=CC1=C(C(N)(N)O)C1,3.21 ± 0.03,0.56 ± 0.03
C#C/C=C(\C)F.CC1(O)C=C1F>>C[C@@]1(F)C=C=C[C@@H]2[C@@]1(F)[C@]2(C)O,1.12 ± 0.04,-1.56 ± 0.04
C#C/C=C(\C)F.CC1(O)C=C1F>>C#C[C@@H](C(=C)F)[C@H]1[C@H](F)[C@@]1(C)O,1.38 ± 0.04,-1.85 ± 0.04
C#C/C=C(\C)F.CC1(O)C=C1F>>C/C(F)=C\C=C\OC1(C)C=C1F,2.37 ± 0.04,-1.25 ± 0.04
C[C@@H](Cl)[C@H]1C[O+]1[B-](F)(F)F>>C[C@@H](Cl)[C@H](F)COB(F)F,1.64 ± 0.03,-0.40 ± 0.03
C[C@@H](Cl)[C@H]1C[O+]1[B-](F)(F)F>>C[C@@H](Cl)[C@@H](CF)OB(F)F,1.72 ± 0.03,-0.36 ± 0.03
CC(=O)CC#N.CN=C=CN>>C=N/C(=C/N)C(C)(O)CC#N,1.85 ± 0.03,-1.24 ± 0.03
C=C=CC1C=N1.CC1=C(O)C1F>>C[C@@]1(C/C=C\[C@H]2C=N2)C(=O)[C@@H]1F,1.35 ± 0.04,-1.79 ± 0.04
C=C=CC1C=N1.CC1=C(O)C1F>>C=C=C[C@@H](C=N)[C@@]1(C)C(=O)[C@@H]1F,1.78 ± 0.09,-2.22 ± 0.04
C=C=CC1C=N1.CC1=C(O)C1F>>C=C[C@@H]([C@@H]1C=N1)[C@@]1(O)C(C)=C1F,1.91 ± 0.04,-1.19 ± 0.04
C/N=N\CCO[SiH3]>>C=NN(C)[SiH3].C=O,1.87 ± 0.02,0.96 ± 0.02
C/N=N\CCO[SiH3]>>CNN1CCO[SiH2]1,2.36 ± 0.09,-1.35 ± 0.02
C/N=N\CCO[SiH3]>>C=C/N=N\C.O[SiH3],2.73 ± 0.02,0.52 ± 0.02
C/N=N\CCO[SiH3]>>C=N/N=C\CO[SiH3].[H][H],3.20 ± 0.02,0.95 ± 0.02
CNC[C@@H]1C[C@H](C)[C@@H](O)N1>>CNC[C@@H](N)C[C@H](C)C=O,1.76 ± 0.03,0.30 ± 0.03
CNC[C@@H]1C[C@H](C)[C@@H](O)N1>>CNC[C@@H]1C[C@H](C)C=N1.O,2.16 ± 0.03,0.33 ± 0.03
CNC[C@@H]1C[C@H](C)[C@@H](O)N1>>CNC[C@@H]1C[C-](C)[C@@H](O)[NH2+]1,3.26 ± 0.03,2.84 ± 0.03
CNC[C@@H]1C[C@H](C)[C@@H](O)N1>>CCCC(CNC)/N=C\O,4.51 ± 0.03,0.08 ± 0.03